Computed reactions, easiest found (gas phase, no zero-point energy; products apart; closed-shell steps only; machine-learned potential)

product, reaction energy, barrier (kcal/mol)

Start: NCc1ccc(C(F)(F)F)cc1
FC(F)(F)C1=CCC2(C=C1)CN2	40.9 ± 0.8	88.4 ± 2.2
FC(F)(F)C1=C[C@H]2NC[C@@H]2C=C1	56.1 ± 0.8	114.9 ± 0.8

Start: NCc1ccccc1
C1=CCC2(C=C1)CN2	42.0 ± 0.6	86.8 ± 2.1
NC=C1C=CCC=C1	21.5 ± 0.6	91.8 ± 0.6  ([1,5] hydrogen shift)
C1=CC2(C=CC1)CN2	42.2 ± 0.6	93.6 ± 0.6
NCC1=C=CC=CC1	75.3 ± 0.6	105.8 ± 0.6  ([1,5] hydrogen shift)
C=N.c1ccccc1	22.7 ± 0.6	105.8 ± 0.6
C=C1C=CC(N)C=C1	26.1 ± 0.6	106.9 ± 0.6  ([1,5] shift of a group)
C1=CCC2NCC2=C1	48.4 ± 0.6	108.8 ± 0.6